Computed reactions, easiest found (gas phase, no zero-point energy; reactants and products apart; closed-shell steps only; machine-learned potential, ±0.6 kcal/mol)

From C=C1CCNC1=O
→ C=C1CCN=C1O: Ea = 51.7 kcal/mol, reaction energy +10.4 kcal/mol  ([1,3] hydrogen shift)
→ CC1=C([O-])[NH+]=CC1: Ea = 81.5 kcal/mol, reaction energy +32.6 kcal/mol  ([1,4] hydrogen shift)
→ C=C(C=O)CC=N: Ea = 95.5 kcal/mol, reaction energy +27.6 kcal/mol
→ C=CC(=C)C(N)=O: Ea = 96.6 kcal/mol, reaction energy +11.9 kcal/mol
→ C=NC(=O)C(=C)C: Ea = 116.1 kcal/mol, reaction energy +24.0 kcal/mol

---

From C[C@H]1CO[C@]12CS2
→ C[C@H]1CO[C@H]1C=S: Ea = 44.9 kcal/mol, reaction energy +5.2 kcal/mol
→ C/C=C1/CS1.C=O: Ea = 66.8 kcal/mol, reaction energy +19.4 kcal/mol  (retro-[2+2] cycloaddition)
→ CC1=C(CS)OC1: Ea = 91.2 kcal/mol, reaction energy +5.7 kcal/mol

---

From COC(Cl)[SiH2]/C=C(/C)O
→ COC(Cl)[SiH2]CC(C)=O: Ea = 55.1 kcal/mol, reaction energy -6.1 kcal/mol  ([1,3] hydrogen shift)
→ C=C=C[SiH2]C(Cl)OC.O: Ea = 84.7 kcal/mol, reaction energy +33.8 kcal/mol  (loss of water)
→ C.COC(Cl)[SiH2]C=C=O: Ea = 90.6 kcal/mol, reaction energy +12.3 kcal/mol  (loss of methane)

---

From CCC1CNP1F
→ C/C=C/CNPF: Ea = 50.5 kcal/mol, reaction energy +7.8 kcal/mol
→ C=CCC.N=PF: Ea = 53.4 kcal/mol, reaction energy +20.1 kcal/mol  (retro-[2+2] cycloaddition)
→ CCC1=PNC1.F: Ea = 64.5 kcal/mol, reaction energy +45.0 kcal/mol  (loss of hydrogen fluoride)
→ CCC(C=N)PF: Ea = 66.7 kcal/mol, reaction energy +15.2 kcal/mol
→ CC[C-]1C[NH2+]P1F: Ea = 75.5 kcal/mol, reaction energy +42.9 kcal/mol  (hydrogen shift)

---

From NC1NC(=S)S1
→ N/C=[NH+]\C(=S)[S-]: Ea = 27.4 kcal/mol, reaction energy -0.5 kcal/mol  (ring opening)
→ N=C=S.NC=S: Ea = 30.5 kcal/mol, reaction energy +4.4 kcal/mol  (retro-[2+2] cycloaddition)
→ NC1N=C(S)S1: Ea = 47.1 kcal/mol, reaction energy +12.4 kcal/mol  ([1,3] hydrogen shift)

---

From FC1=NOC[C@H]2N[C@H]12
→ FC1=NOCC=[NH+][CH-]1: Ea = 9.7 kcal/mol, reaction energy -35.5 kcal/mol  (ring opening)

---

From N[SiH2]O/C(Cl)=C(/F)Cl
→ N[SiH2]Cl.O=C=C(F)Cl: Ea = 42.0 kcal/mol, reaction energy +24.2 kcal/mol
→ N[SiH2]C(F)(Cl)C(=O)Cl: Ea = 43.3 kcal/mol, reaction energy +7.4 kcal/mol  ([1,3] shift of a group)
→ N=[SiH2].O=C(Cl)C(F)Cl: Ea = 57.8 kcal/mol, reaction energy +60.6 kcal/mol
→ Cl.FC1=C(Cl)O[SiH2]N1: Ea = 59.7 kcal/mol, reaction energy +10.5 kcal/mol  (loss of hydrogen chloride)
→ F/C(Cl)=C\Cl.N[SiH]=O: Ea = 80.2 kcal/mol, reaction energy +17.4 kcal/mol

---

From C[SiH2]C(N)=S.OC(F)CCBr
→ C[Si@H](O[C@@H](F)CCBr)C(N)=S.[H][H]: Ea = 39.2 kcal/mol, reaction energy -23.1 kcal/mol
→ C.NC(=S)[SiH2]OC(F)CCBr: Ea = 45.6 kcal/mol, reaction energy -26.1 kcal/mol
→ CCC(O)F.C[SiH](Br)C(N)=S: Ea = 64.3 kcal/mol, reaction energy -39.6 kcal/mol

---

From CC1CCSC(=O)S1
→ C=CCCSC(O)=S: Ea = 62.0 kcal/mol, reaction energy +21.6 kcal/mol
→ CC(=S)CCSC=O: Ea = 69.8 kcal/mol, reaction energy +17.5 kcal/mol
→ C/C=C/CSC(O)=S: Ea = 69.8 kcal/mol, reaction energy +20.7 kcal/mol
→ C=CC(C)SC(O)=S: Ea = 71.8 kcal/mol, reaction energy +20.2 kcal/mol
→ C/C=C/CSC(=O)S: Ea = 72.0 kcal/mol, reaction energy +15.2 kcal/mol
→ CC(CC=S)SC=O: Ea = 72.7 kcal/mol, reaction energy +23.5 kcal/mol
→ C/C=C\CSC(O)=S: Ea = 73.7 kcal/mol, reaction energy +21.6 kcal/mol

---

From C=NC#CC#N
→ C=C(C#N)C#N: Ea = 53.9 kcal/mol, reaction energy -35.9 kcal/mol  ([1,3] shift of a group)

---

From C/C=C(/CC)[C@H](C)[C@@H](C)F
→ C=CC(C)/C(=C\C)CC.F: Ea = 60.4 kcal/mol, reaction energy +16.8 kcal/mol  (loss of hydrogen fluoride)
→ CC[C@@H]1[C@H](C)[C@H](F)C[C@@H]1C: Ea = 110.2 kcal/mol, reaction energy -12.7 kcal/mol

---

From CC(C)([SiH3])S.C[C@H]1BS[C@@H]1F
→ CC[C@@H](F)SBC[C@@](C)([SiH3])S: Ea = 43.6 kcal/mol, reaction energy -19.1 kcal/mol